Computed reactant, transition state and product (electronic energies, gas phase; ±1.5 kcal/mol)

C#CC([SiH2]CC(=C)Br)=C(C)C → C=C(Br)C[SiH]1C(=C)C1=C(C)C

Start (Å)
C -2.126 -0.351 -2.596
C -1.128 -0.083 -1.965
C -0.022 0.246 -1.119
Si -0.556 0.761 0.600
C -0.773 -0.794 1.636
C -1.284 -0.593 3.023
C -1.675 0.543 3.592
Br -1.366 -2.194 4.060
C 1.252 0.131 -1.565
C 1.582 -0.301 -2.961
C 2.449 0.406 -0.707
H -2.986 -0.592 -3.169
H 0.428 1.651 1.247
H -1.836 1.484 0.481
H 0.192 -1.307 1.678
H -1.438 -1.476 1.096
H -1.644 1.468 3.031
H -2.032 0.578 4.609
H 0.691 -0.486 -3.555
H 2.187 -1.210 -2.939
H 2.183 0.466 -3.454
H 3.076 1.170 -1.168
H 3.060 -0.496 -0.628
H 2.192 0.734 0.296

Saddle point (Å), 57 kcal/mol above the start
C -2.269 0.261 -1.763
C -1.039 -0.032 -2.070
C 0.073 0.324 -1.257
Si -0.630 0.809 0.473
C -0.838 -0.824 1.402
C -1.327 -0.725 2.806
C -1.805 0.351 3.423
Br -1.234 -2.364 3.782
C 1.388 0.192 -1.528
C 1.868 -0.436 -2.801
C 2.471 0.586 -0.571
H -3.231 0.031 -2.184
H 0.269 1.615 1.354
H -2.254 0.912 -0.762
H 0.154 -1.294 1.400
H -1.482 -1.494 0.827
H -1.865 1.295 2.894
H -2.142 0.322 4.448
H 1.051 -0.580 -3.504
H 2.320 -1.408 -2.592
H 2.641 0.183 -3.260
H 3.207 1.214 -1.075
H 3.002 -0.303 -0.223
H 2.099 1.120 0.300

Product (Å), 8 kcal/mol from the start
C -0.487 -2.706 -0.767
C -0.066 -1.535 -0.273
C 0.683 -0.338 -0.683
Si 0.078 -0.268 1.037
C -1.377 0.839 1.484
C -1.924 0.545 2.837
C -1.952 1.365 3.883
Br -2.576 -1.233 3.038
C 1.316 0.135 -1.769
C 1.408 -0.641 -3.047
C 1.983 1.476 -1.764
H -0.273 -3.022 -1.780
H 0.998 -0.451 2.172
H -1.066 -3.383 -0.154
H -2.141 0.684 0.717
H -1.065 1.885 1.448
H -1.580 2.375 3.771
H -2.336 1.058 4.843
H 0.827 -1.556 -3.006
H 2.448 -0.897 -3.259
H 1.054 -0.039 -3.886
H 1.561 2.115 -2.543
H 3.048 1.377 -1.981
H 1.867 1.969 -0.801

Changing bonds at start, saddle and product (Å; atoms numbered as listed): Si4–H14 1.48, 2.04, 3.53; C1–H14 3.59, 1.19, 1.08; C2–Si4 2.76, 2.71, 1.83